Calculated reactions (gas phase, no zero-point energy)

reaction, barrier (kcal/mol)
CC(Cl)=C=S >> CC1=C(Cl)S1  50.6 ± 0.3
CC(Cl)=C=S >> CC#CSCl  62.3 ± 2.0
CC(Cl)=C=S >> C=C(Cl)C=S  64.7 ± 0.3
CC(Cl)=C=S >> SC1=C(Cl)C1  81.1 ± 0.4